Isomers, calculated energies in kJ/mol (electronic energies, gas phase; best shapes found)

| isomer | energy |
|---|---|
| CC(C=N)C(N)=O | 0 |
| C=C(CN)C(N)=O | 18 ± 2 |
| CC1(C(N)=O)CN1 | 51 ± 2 |
| CC1(C(=N)O)CN1 | 107 ± 2 |
| C[C@@]12CN1[C@]2(N)O | 217 ± 2 |

---

| isomer | energy |
|---|---|
| CC(C)C(O)NBr | 0 |
| CC(C)C(Br)NO | 55 ± 2 |
| CC(C)(Br)CNO | 61 ± 2 |

---

| isomer | energy |
|---|---|
| CCC(F)C=C=NC | 0 |
| CNC(F)C1=CCC1 | 14 ± 2 |
| CN/C=C1\CCC1F | 15 ± 2 |

---

| isomer | energy |
|---|---|
| CC1(F)N=NCPC1=C=O | 0 |
| C=NN1C(=O)C(=P)C1(C)F | 3 ± 3 |
| CC1(F)N=NCP=C1C=O | 8 ± 3 |

---

| isomer | energy |
|---|---|
| C=C1C(=N)SN(C)P1F | 0 |
| C=C(C#N)P(F)N(C)S | 15 ± 3 |
| N=C=C1CCN(S)P1F | 21 ± 3 |
| CN(S)/P=C(/C#N)CF | 150 ± 3 |
| C[N+]1(S)C[C-](C#N)P1F | 166 ± 3 |

---

| isomer | energy |
|---|---|
| C=CC(=O)C[SiH2]C | 0 |
| C=C/C(O)=C/[SiH2]C | 31 ± 2 |
| C=C=C(O)C[SiH2]C | 113 ± 2 |
| C[SiH2]CC1=CCO1 | 114 ± 2 |

---

| isomer | energy |
|---|---|
| CCN(OC)/C(C)=N/S | 0 |
| CCN([O-])C(C)/N=[S+]\C | 71 ± 9 |
| CCN(OC)C(C)N=S | 101 ± 9 |

---

| isomer | energy |
|---|---|
| C[C@@H]1OCPN[C@H]1N | 0 |
| CC(OCP)C(=N)N | 46 ± 2 |
| CC(OCP)=C(N)N | 87 ± 2 |
| CC1OCP[NH2+][C-]1N | 254 ± 2 |

---

| isomer | energy |
|---|---|
| CC(=O)/C(C=O)=C/CN=O | 0 |
| CC(=O)C(C=O)/C=C/N=O | 2 ± 3 |
| CC1=C(C=O)C(CN=O)O1 | 76 ± 3 |
| C=C1OC(CN=O)/C1=C/O | 120 ± 3 |

---

| isomer | energy |
|---|---|
| CC(=O)C(O)P(C)O | 0 |
| C/C(=C\O)OP(C)O | 9 ± 2 |
| C/C(O)=C(\O)P(C)O | 46 ± 2 |
| C=C(O)C(O)P(C)O | 69 ± 2 |